Lowest calculated barriers found (gas phase, electronic energies; products apart; machine-learned potential)

From S/C=C\c1cccs1

| product | barrier (kcal/mol) | reaction energy (kcal/mol) |
|---|---|---|
| S=C/C=C1\CC=CS1 | 27.6 ± 0.6 | 12.7 ± 0.6 |
| S=C[C@H]1[C@@H]2C=CS[C@H]12 | 47.5 ± 2.1 | 22.7 ± 0.6 |
| C1=CC2(C=CS2)SC1 | 53.6 ± 0.6 | 22.6 ± 0.6 |
| S=CC=C=C/C=C\S | 59.0 ± 0.6 | 46.2 ± 0.6 |

From COC/C=C\S

| product | barrier (kcal/mol) | reaction energy (kcal/mol) |
|---|---|---|
| C=CC=S.CO | 27.0 ± 0.4 | 11.4 ± 0.4 |
| COCCC=S | 52.4 ± 0.4 | -1.1 ± 0.4 |
| C=CCS.C=O | 52.5 ± 0.5 | 10.1 ± 0.4 |

From FC/C=C\S

| product | barrier (kcal/mol) | reaction energy (kcal/mol) |
|---|---|---|
| C=CC=S.F | 32.9 ± 0.3 | 6.5 ± 0.3 |
| F/C=C/C=S.[H][H] | 53.6 ± 0.4 | 29.9 ± 0.4 |
| FCCC=S | 59.1 ± 0.3 | -1.3 ± 0.3 |
| C=C=CS.F | 75.1 ± 0.4 | 23.4 ± 0.3 |